Calculated reactions (gas phase, electronic energies; products apart; ±0.8 kcal/mol)

C[C@@H](Br)O[C@:2](F)(C#[CH:1])[O:3][CH2:4][Cl:5] → CC(Br)O[C:2](F)=C=[CH:1][Cl:5].[O:3]=[CH2:4] (loss of formaldehyde): broken C2–O3, C4–Cl5; formed C1–Cl5; reaction energy 21.8 kcal/mol   barrier 46.6 kcal/mol

C[C@@H:4](Br)[O:3][C@:2](F)(C#[CH:1])OCCl → C[C:4](Br)=[O:3].F[C:2](=C=[CH2:1])OCCl (fragmentation): broken C2–O3, C4–H5; formed C1–H5; reaction energy 5.1 kcal/mol   barrier 46.8 kcal/mol

C#C[C@](F)(OCCl)O[C@@H:1]([CH3:2])[Br:3] → C#CC(F)(OCCl)O[CH:1]=[CH2:2].[BrH:3] (loss of hydrogen bromide): broken C1–Br3, C2–H4; formed Br3–H4; reaction energy 22.0 kcal/mol   barrier 49.3 kcal/mol

C#C[C@](F)(OCCl)[O:1][C@H:2](Br)[CH3:3] → Br[CH:2]=[CH2:3].C#CC(F)(OCCl)[OH:1] (fragmentation): broken O1–C2, C3–H4; formed O1–H4; reaction energy 19.2 kcal/mol   barrier 69.7 kcal/mol